Substituent effects on [R]C1=CC(=O)OC1=O with isoprene ([4+2] cycloaddition), calculated (electronic energies, gas phase; relative to separate molecules; lowest routes found; from a machine-learned potential, ±0.9 kcal/mol)

R = acetyl: C=CC(=C)C.CC(=O)C1=CC(=O)OC1=O → CC(=O)[C@]12CC(C)=CC[C@H]1C(=O)OC2=O

| R | barrier (kcal/mol) | reaction energy (kcal/mol) |
|---|---|---|
| acetyl | 9 | -45 |
| methylsulfinyl | 11 | -48 |
| formyl | 12 | -46 |
| silyl | 12 | -42 |
| chloro | 15 | -45 |
| mercapto | 19 | -40 |